Easiest reactions found, calculated (gas phase, electronic energies; relative to separate molecules; ±0.8 kcal/mol)

reaction, reaction energy, barrier (kcal/mol)
C/C(O)=C(/N)O.CNN=C=C=N>>CNN[C]C(=N)C(N)(O)C(C)=O,-27.4,16.9
C/C(O)=C(/N)O.CNN=C=C=N>>C=C(O)C(N)(O)C(N)=C=NNC,-31.9,26.8